Lowest calculated barriers found (gas phase, electronic energies; relative to the pair in contact; machine-learned potential, ±0.5 kcal/mol)

C=C[N+](=O)[O-].[O-]O

| product | barrier (kcal/mol) | reaction energy (kcal/mol) |
|---|---|---|
| [O-][N+]([O-])=CCOO | 3.1 | -23.5 |